Computed reactions, easiest found (gas phase, electronic energies; relative to separate molecules; products apart, ions in contact; from a machine-learned potential, ±0.6 kcal/mol)

From COC(=S)CNC(C)=O
→ COC1(S)CN=C(C)O1: reaction energy 13.8 kcal/mol, activation energy 47.5 kcal/mol
→ COC(=S)C/N=C(\C)O: reaction energy 14.6 kcal/mol, activation energy 48.3 kcal/mol  ([1,3] hydrogen shift)
→ CSC(=O)CNC(C)=O: reaction energy -13.2 kcal/mol, activation energy 51.2 kcal/mol  ([1,3] shift of a group)
→ C=C(O)NCC(=S)OC: reaction energy 26.4 kcal/mol, activation energy 68.3 kcal/mol  ([1,3] hydrogen shift)
→ C=C(OC)SOC(C)=N: reaction energy 44.6 kcal/mol, activation energy 73.7 kcal/mol  ([3,3] sigmatropic shift)
→ CC(=O)NC=C=S.CO: reaction energy 39.6 kcal/mol, activation energy 76.8 kcal/mol  (loss of methanol)
→ COC1(S)CNC(=O)C1: reaction energy 2.5 kcal/mol, activation energy 77.6 kcal/mol
→ C.COC(=S)CN=C=O: reaction energy 18.3 kcal/mol, activation energy 96.5 kcal/mol  (loss of methane)

From C#[N+][O-].OCOc1ccccc1
→ OCOC1=CC=C[C@@H]2ON=C[C@H]12: reaction energy -13.5 kcal/mol, activation energy 20.9 kcal/mol  ([3+2] cycloaddition)
→ OCOC1=C[C@@H]2C=NO[C@@H]2C=C1: reaction energy -10.5 kcal/mol, activation energy 22.8 kcal/mol  (cycloaddition)

From C=C=CC(N)(Br)C=C
→ C=C=CC(=[NH2+])C=C.[Br-]: reaction energy 3.5 kcal/mol, activation energy 16.0 kcal/mol  (dissociation)
→ C=C1C=C(N)C(Br)C1: reaction energy -38.8 kcal/mol, activation energy 39.0 kcal/mol
→ C#CC.C=CC(=N)Br: reaction energy 16.5 kcal/mol, activation energy 54.2 kcal/mol
→ C#CC.C=C=C(N)Br: reaction energy 40.9 kcal/mol, activation energy 77.5 kcal/mol